Isomers, calculated energies in kcal/mol (gas phase, electronic energies; best shapes found; ±0.5 kcal/mol)

C[C@H]1CSC[C@H]1Cl < C[C@H]1CS[C@@H](Cl)C1 < C=C(C)CC(S)Cl < CC1C[CH-][S+](Cl)C1
0, 2, 20, 27